Calculated reactions, lowest barriers found (electronic energies, gas phase; products apart; closed-shell steps only)

Reactions of CC1CCCN1CF

| product | barrier (kJ/mol) | reaction energy (kJ/mol) |
|---|---|---|
| CC1C[CH-]C[NH+]1CF | 353 ± 2 | 331 ± 2 |
| CC1CCC=N1.CF | 372 ± 9 | 74 ± 2 |
| C=CCCCNCF | 375 ± 2 | 65 ± 2 |
| FCN1CCCCC1 | 480 ± 3 | -11 ± 2 |

* * *

Reactions of CNCC1CCCO1

| product | barrier (kJ/mol) | reaction energy (kJ/mol) |
|---|---|---|
| C=C1CCCO1.CN | 307 ± 2 | 59 ± 2 |
| C[NH+]1CCCC([O-])C1 | 316 ± 2 | 159 ± 2 |
| C=CCC(O)CNC | 362 ± 2 | 36 ± 2 |
| CNC/C=C/CCO | 363 ± 2 | 50 ± 2 |
| CCCC(=O)CNC | 370 ± 9 | -27 ± 2 |
| CNCCCCC=O | 371 ± 9 | 1 ± 2 |